Easiest reactions found, calculated (gas phase, electronic energies; closed-shell steps only)

**O=C(/C=C/C1CC1)OO**

| product | barrier (kcal/mol) | reaction energy (kcal/mol) |
|---|---|---|
| C=C/C=C\CC(=O)OO | 59 ± 2 | -6 ± 1 |
| C=CC/C=C/C(=O)OO | 59 ± 2 | -5 ± 1 |